Easiest reactions found, calculated (gas phase, electronic energies; reactants and products apart; machine-learned potential)

**C=CC1=NNC1.CNCP**
1. CNCPC(C)C1=NNC1; Ea = 35 ± 2 kcal/mol, reaction energy -25 ± 1 kcal/mol  (addition)

**C#CC(C)=C(CO)CO**
1. C=C=C(C)/C(=C/O)CO; Ea = 47 ± 1 kcal/mol, reaction energy -8 ± 1 kcal/mol  ([1,5] hydrogen shift)
2. C#CC(=C)C(=C)CO.O; Ea = 67 ± 1 kcal/mol, reaction energy 11 ± 1 kcal/mol  (loss of water)
3. C=C(CO)C(C)=C=CO; Ea = 70 ± 1 kcal/mol, reaction energy -3 ± 1 kcal/mol  ([1,5] shift of a group)
4. C#C[C@@]1(C)[C@@H](CO)[C@H]1O; Ea = 71 ± 2 kcal/mol, reaction energy 7 ± 1 kcal/mol
5. CC1=C=COCC1CO; Ea = 81 ± 1 kcal/mol, reaction energy 14 ± 1 kcal/mol

**CC/C(C)=C\NOC**
1. C=O.CCC(C)C=N; Ea = 26 ± 1 kcal/mol, reaction energy -25 ± 1 kcal/mol  (loss of formaldehyde)
2. C.C=C(C)/C=N/OC; Ea = 66 ± 1 kcal/mol, reaction energy 3 ± 1 kcal/mol  (loss of methane)

**C=C=C(C)C(C)(C)C(Cl)PC**
1. C=C=C(C)C(C)(C)/C=P/C.Cl; Ea = 48 ± 1 kcal/mol, reaction energy 17 ± 1 kcal/mol  (loss of hydrogen chloride)
2. C=C(C)/C(C)=C(\C)C(Cl)PC; Ea = 90 ± 1 kcal/mol, reaction energy -13 ± 1 kcal/mol  ([1,3] shift of a group)